Ring opening, calculated barrier and reaction energy (electronic energies, gas phase; from a machine-learned potential, ±2 kJ/mol)

(barrier, reaction energy; kJ/mol)
ClCCC1C=CC1>>C=C/C=C\CCCl  163  -45
C[C@@]1(C(=O)Cl)S[C@H]1N>>CC([S-])(C=[NH2+])C(=O)Cl  103  74
C[C@@]1(C(=O)Cl)S[C@H]1N>>C/C(SC=[NH2+])=C(\[O-])Cl  162  92
CC(C)(C)/[O+]=C\C1=CCC1>>C=CC(=C)/C=[O+]\C(C)(C)C  136  2